Calculated reactions (gas phase, electronic energies; closed-shell steps only; from a machine-learned potential)

O=CC(O)ONC/C(Cl)=C/F
1. O/C=C/O.O=NC/C(Cl)=C/F; barrier 49 ± 1 kcal/mol
2. N=C/C(Cl)=C/F.O=CC(O)O; barrier 59 ± 1 kcal/mol
3. O=CC=O.ONC/C(Cl)=C/F; barrier 64 ± 1 kcal/mol
4. C=N/C(Cl)=C/F.O=CC(O)O; barrier 71 ± 2 kcal/mol